Calculated reaction path (gas phase, no zero-point energy; ±0.03 eV)

CN1CSC(Cl)SC1=C=N → [CH2-][N+]1=C(C=N)SC(Cl)SC1 ([1,4] hydrogen shift)

17
reactant, positions in Å
C -1.83 0.50 0.49
N -0.76 0.75 -0.47
C 0.22 1.70 -0.01
S 1.50 0.99 1.10
C 2.38 -0.06 -0.10
Cl 2.83 -1.58 0.74
S 1.45 -0.35 -1.62
C -0.15 -0.46 -0.91
C -0.63 -1.68 -0.71
N -1.15 -2.79 -0.74
H -1.45 0.03 1.41
H -2.31 1.44 0.74
H -2.57 -0.16 0.04
H 0.73 2.16 -0.85
H -0.27 2.47 0.58
H 3.32 0.40 -0.40
H -0.94 -3.37 0.06

17
transition state, 1.54 eV above the reactant
C -1.87 0.58 0.27
N -0.63 0.71 -0.33
C 0.34 1.69 0.11
S 1.62 0.93 1.15
C 2.49 0.01 -0.14
Cl 3.41 -1.28 0.69
S 1.41 -0.63 -1.47
C -0.17 -0.50 -0.78
C -0.93 -1.57 -0.26
N -1.25 -2.73 -0.65
H -1.58 -0.82 0.65
H -2.09 1.29 1.06
H -2.69 0.35 -0.40
H 0.80 2.16 -0.75
H -0.16 2.45 0.71
H 3.23 0.64 -0.63
H -1.59 -3.30 0.12

17
product, 0.48 eV relative to the reactant
C -1.91 0.88 0.49
N -0.69 0.69 -0.00
C 0.27 1.80 0.10
S 1.74 1.34 1.02
C 2.41 0.04 -0.07
Cl 2.81 -1.37 0.96
S 1.31 -0.34 -1.43
C -0.20 -0.44 -0.58
C -0.89 -1.69 -0.39
N -0.64 -2.73 -1.10
H -1.60 -1.69 0.44
H -2.08 1.75 1.09
H -2.67 0.15 0.31
H 0.52 2.13 -0.90
H -0.20 2.62 0.65
H 3.35 0.37 -0.50
H -1.17 -3.52 -0.73

Bond lengths, start to saddle to product (Å; atoms in order): C1–H11 1.10, 1.48, 2.59; C9–H11 2.83, 1.35, 1.10